Computed reactions, easiest found (electronic energies, gas phase; machine-learned potential)

product, barrier, reaction energy (kcal/mol)

Start: C=C(F)C(C)OC(C)=C=S
C=C(F)/C(C)=[O+]\C(C)=C\[S-]	33.1 ± 0.7	17.2 ± 2.2  ([1,4] hydrogen shift)